Calculated reaction path (gas phase, electronic energies; machine-learned potential, ±0.5 kcal/mol)

C[C@]1([C@@H]2NO2)OC1=S → C[C@@]1([C@@H]2NO2)SC1=O ([1,3] shift of a group)

Start (Å)
C -1.3 0.2 1.0
C -0.2 -0.3 0.1
C 0.2 0.5 -1.1
N 1.5 0.6 -1.6
O 0.9 1.7 -0.8
O -0.2 -1.8 -0.1
C 0.8 -1.2 0.6
S 2.0 -1.7 1.5
H -2.2 0.3 0.4
H -1.5 -0.5 1.8
H -1.1 1.2 1.4
H -0.6 0.6 -1.8
H 2.1 0.1 -0.9

Saddle point (Å), 18.2 kcal/mol above the start
C -1.3 0.3 1.0
C -0.2 -0.2 0.2
C 0.2 0.7 -1.0
N 1.6 0.6 -1.5
O 1.1 1.7 -0.6
O -0.2 -2.2 -0.4
C 0.5 -1.5 0.4
S 1.8 -1.6 1.3
H -2.2 -0.0 0.5
H -1.3 -0.2 2.0
H -1.3 1.4 1.1
H -0.5 0.9 -1.7
H 2.1 0.0 -0.9

Product (Å), -18.1 kcal/mol from the start
C -1.2 0.3 1.1
C -0.1 -0.2 0.2
C 0.3 0.7 -0.9
N 1.6 0.6 -1.6
O 1.1 1.7 -0.6
O -0.2 -2.7 -0.3
C 0.2 -1.7 0.1
S 1.4 -1.0 1.2
H -2.1 0.4 0.4
H -1.4 -0.4 1.9
H -1.0 1.3 1.5
H -0.5 0.9 -1.6
H 2.2 0.1 -1.0

Bond lengths, start to saddle to product (Å; atoms in order): C2–O6 1.52, 2.10, 2.54; C2–S8 2.96, 2.70, 1.88


C=NC(Br)NC=S → S=CN/C=N/CBr ([1,3] shift of a group)

Start (Å)
C -2.2 0.2 0.9
N -1.1 -0.5 0.8
C -0.2 -0.3 -0.3
Br -0.8 1.2 -1.6
N 1.0 0.0 0.2
C 2.2 -0.3 -0.5
S 3.7 0.1 -0.0
H -2.6 0.9 0.2
H -2.9 -0.1 1.7
H -0.2 -1.1 -0.9
H 1.1 0.5 1.0
H 2.0 -0.8 -1.4

Saddle point (Å), 22.3 kcal/mol above the start
C -2.2 0.3 0.6
N -1.1 -0.3 0.8
C -0.0 -0.3 0.1
Br -1.7 0.5 -2.3
N 1.2 -0.1 0.5
C 2.3 -0.2 -0.3
S 3.8 0.0 0.2
H -2.3 1.2 0.0
H -3.1 -0.2 1.1
H -0.2 -0.6 -1.0
H 1.3 0.3 1.5
H 2.1 -0.6 -1.3

Product (Å), -11.2 kcal/mol from the start
C -2.3 0.3 0.2
N -1.0 0.3 0.7
C 0.0 -0.0 -0.0
Br -2.5 -0.0 -1.8
N 1.3 -0.1 0.5
C 2.4 -0.4 -0.2
S 3.9 -0.5 0.4
H -2.7 1.4 0.3
H -2.9 -0.4 0.7
H -0.0 -0.2 -1.1
H 1.4 0.1 1.5
H 2.2 -0.5 -1.2

Bond lengths, start to saddle to product (Å; atoms in order): C3–Br4 2.03, 3.02, 3.09; C1–Br4 3.08, 2.97, 1.98